Isomers by computed energy, kJ/mol (gas phase, no zero-point energy; best shapes found; from a machine-learned potential, ±2 kJ/mol)

C[C@@H]1N[C@@H]2CN2[SiH2]O1  0
CC(=O)N([SiH3])CC=N  23
CC(=O)/N=C/CN[SiH3]  64
CC(=O)NC1CN1[SiH3]  87
CC(=N)OC/C=N\[SiH3]  110
C=C(O)NC1CN1[SiH3]  187

---

COC(=O)NC/C=C\Cl  0
COC1=NC(CCl)CO1  30
COC(CCl)CN=C=O  35
C=C(CCl)/N=C(\O)OC  56
COC(=O)N1CC1CCl  69
CO/C(O)=N/C/C=C/Cl  90
CO/C(O)=N\C/C=C\Cl  91
CO[C@@]1(O)N2C[C@@]21CCl  231

---

CS(=O)(=O)C1CN1F  0
CS(=O)(O)=C/C=N/F  65
C=S(=O)(O)C1CN1F  200
CS(=O)(O)=C1CN1F  217

---

CB/N=C\CCC  0
CCB(C)CC=N  66
CBC(C)CC=N  116
CB1[C@@H](C)C[C@@H]1N  141
CBC[C@@H]1C[C@@H]1N  159

---

CC#CCSCC(=O)S  0
C=C=C(C)OC(=S)CS  64
C=C=C(C)OC1(S)CS1  114

---

CC(=O)O/C(C)=N\N  0
CC(=O)CN(N)C=O  11
CC(=O)OC/C=N\N  27
CC(=O)OCCN=N  52
CC(=O)OC1CN1N  111
C=C(O)OC1CN1N  219
CC(=O)OC1[CH-]N1[NH3+]  368